C=C(C)/C=C/C#N with 10 partners: lowest computed barriers found (gas phase, electronic energies; relative to separate molecules; closed-shell steps only; machine-learned potential)

| partner | products | barrier (kcal/mol) | reaction energy (kcal/mol) |
|---|---|---|---|
| methylborane | CBC(C)(C)/C=C/C#N | -1.2 ± 0.7 | -28.2 ± 0.6 |
| phosphaethene | CC1=CC(C#N)PCC1 | 11.8 ± 0.6 | -43.0 ± 0.6 |
| methylenetrimethylphosphorane | CC1=CC(C#N)P(C)(C)(C)CC1 | 14.9 ± 0.8 | -19.8 ± 0.9 |
| hydroxyborane | C=C(C)CC(BO)C#N | 19.8 ± 0.7 | -29.9 ± 0.6 |
| hydrogen bromide | CC(C)=CC(Br)C#N | 23.2 ± 0.6 | -11.2 ± 0.6 |
| methylamine | CNC/C(C)=C\CC#N | 29.2 ± 0.6 | -11.6 ± 0.6 |
| pyridine | C[C@]1(/C=C/C#N)C[C@H]2C=C[C@@H]1N=C2 | 32.3 ± 1.0 | 1.8 ± 0.9 |
| phosphine | CC(C)=CC(P)C#N | 33.6 ± 2.1 | -19.4 ± 0.6 |
| formic acid | C/C(=C/CC#N)CC(=O)O | 44.5 ± 0.7 | -22.8 ± 0.7 |
| water | C=C(C)C(O)CC#N | 55.0 ± 0.6 | -7.9 ± 0.6 |